Calculated reaction energies (gas phase, electronic energies; reactants and products apart; closed-shell steps only; ±0.6 kcal/mol)

Start: CSC[N+]1(N)[BH2-]CC1O
→ BN(N)CSC.C=CO: ΔE 10.0 kcal/mol
→ C[BH2-][N+](N)(C=O)CSC: ΔE 0.2 kcal/mol
→ CS/C=[N+]1\[BH2-]CC1O.N: ΔE -10.8 kcal/mol
→ BN(N)CSC.CC=O: ΔE 0.8 kcal/mol

Start: C=CPC(=C=O)CCl
→ O=C1CC=[PH]=C1CCl: ΔE 18.0 kcal/mol
→ CC1P/C(=C\Cl)C1=O: ΔE -7.2 kcal/mol
→ P=CCOC#CCCl: ΔE 48.2 kcal/mol
→ C=CP1C(=O)C1CCl: ΔE 11.8 kcal/mol
→ C/C=P/C(=C=O)CCl: ΔE -3.4 kcal/mol
→ O=C1CCP/C1=C/Cl: ΔE -19.5 kcal/mol
→ C=CP1C(O)=C1CCl: ΔE 22.7 kcal/mol

Start: C/N=C/N(C)O.FCC#CNS
→ C/N=C/N(C)O/C(=C/CF)NS: ΔE -36.7 kcal/mol

Start: CC(=O)C(C[SiH2]O)/C(C)=C\N
→ C[C@]1(C=N)[C@@H](C[SiH2]O)[C@@]1(C)O: ΔE 14.2 kcal/mol
→ C/C(=C/N)[C@@H]1C[Si@@H](O)O[C@@H]1C: ΔE -32.9 kcal/mol
→ CC(=O)[C@@H]1C[SiH2]O[C@H](N)[C@@H]1C: ΔE -2.8 kcal/mol
→ CC1=CN[C@@](C)(O)[C@H]1C[SiH2]O: ΔE -2.0 kcal/mol
→ CC(=O)[C@@H](C[SiH2]O)[C@@H](C)C=N: ΔE 4.2 kcal/mol

Start: C=C(O)C(Cl)(CC)CC
→ C=C(O)/C(=C/C)CC.Cl: ΔE 15.6 kcal/mol
→ C#CC(Cl)(CC)CC.O: ΔE 30.6 kcal/mol

Start: C=C(N)NC(C)(C)C(C)F
→ C=C([NH3+])[N-]C(C)(C)C(C)F: ΔE 40.5 kcal/mol
→ C=C([NH-])[NH2+]C(C)(C)C(C)F: ΔE 35.6 kcal/mol
→ CC(=N)NC(C)(C)C(C)F: ΔE -11.9 kcal/mol
→ C=C(C)C(C)F.C=C(N)N: ΔE 17.9 kcal/mol
→ C=C(N)N=C(C)C.CCF: ΔE 18.1 kcal/mol
→ CC1(C)N[C@@H](N)C[C@]1(C)F: ΔE -14.3 kcal/mol

Start: CCC/N=C(/N)CBr
→ CCCNC(=N)CBr: ΔE -2.7 kcal/mol
→ CBr.CCCN=C=N: ΔE 20.1 kcal/mol

Start: C[BH-](C)/[NH+]=C/c1cccs1
→ C#[N+][BH-](C)C.c1ccsc1: ΔE 29.0 kcal/mol
→ C[BH-](C)[NH+]=C=C1C=CCS1: ΔE 37.1 kcal/mol
→ C=C=CC(=S)/C=[NH+]/[BH-](C)C: ΔE 47.8 kcal/mol
→ C[BH-](C)/[NH+]=C/C#CCC=S: ΔE 56.0 kcal/mol

Start: CCC(=C=O)C(F)=C=O
→ CCC1=C(F)C(=O)C1=O: ΔE -19.1 kcal/mol

Start: CCC1=CC=C(N)SN1C=S
→ CCC(/C=C\C(N)=S)=N\C=S: ΔE 0.5 kcal/mol
→ CC[C@@]12C=C[C@@]3(N)S[C@@H]1N2S3: ΔE 4.9 kcal/mol
→ CCC(/C=C\C(N)=S)=N/C=S: ΔE 2.4 kcal/mol
→ CCC1=C[C@@H]2C(=N)SN1[C@H]2S: ΔE 9.8 kcal/mol
→ CCC1=NSC(N)(C=S)C=C1: ΔE 4.0 kcal/mol
→ CCC1C=CC(=N)SN1C=S: ΔE -1.0 kcal/mol

Start: S=C1CCCOC1Cl
→ O=CCC/C(S)=C\Cl: ΔE 5.5 kcal/mol
→ SC1=CCCOC1Cl: ΔE 0.4 kcal/mol
→ O=CCC/C(S)=C/Cl: ΔE 5.1 kcal/mol
→ SC1=C(Cl)OCCC1: ΔE 2.7 kcal/mol
→ O=CC(=S)CCCCl: ΔE 4.0 kcal/mol
→ C=CCC(=S)C(O)Cl: ΔE 10.7 kcal/mol

Start: C[C@@]1(CON)C[C@@H]1O
→ CC(C)(C=O)CON: ΔE -18.5 kcal/mol
→ CC(CC=O)CON: ΔE -16.3 kcal/mol